Easiest reactions found, calculated (electronic energies, gas phase; relative to separate molecules; products apart, ions in contact; closed-shell steps only; machine-learned potential)

From C=NC(=O)N=N.CN(C=N)CO

| product | reaction energy (eV) | barrier (eV) | kind |
|---|---|---|---|
| CN(C=N)COC/N=C(\O)N=N | -0.42 ± 0.04 | 0.43 ± 0.04 | addition |
| C=NC(=O)OCN(C)C=N.N=N | -0.39 ± 0.04 | 1.50 ± 0.04 |  |

From C=C(C)C1(CO)C=CC=[NH+]1

| product | reaction energy (eV) | barrier (eV) | kind |
|---|---|---|---|
| C=C(C)C1=[NH+]C=CC1CO | -0.26 ± 0.03 | 0.95 ± 0.03 | [1,5] shift of a group |
| C=C(C)C12CC=C[NH+]1C2O | +0.76 ± 0.03 | 2.21 ± 0.03 |  |
| C=C(C)C1(C=[OH+])C=CCN1 | +1.60 ± 0.03 | 2.69 ± 0.03 | [1,4] hydrogen shift |
| C=C1C[C@@H]2C=C[C@@]1(CO)[NH2+]2 | +0.05 ± 0.03 | 3.88 ± 0.03 |  |
| C=C(C)C12C(O)C3CC1[NH+]32 | +1.80 ± 0.03 | 5.02 ± 0.03 |  |

From CSC#CSC1(Br)CC1

| product | reaction energy (eV) | barrier (eV) | kind |
|---|---|---|---|
| C=C(CBr)SC#CSC | -0.42 ± 0.03 | 2.35 ± 0.09 |  |
| BrC1=CC1.CSC=C=S | +1.75 ± 0.03 | 2.66 ± 0.03 |  |
| C=[S+]/[C-]=C/SC1(Br)CC1 | +1.56 ± 0.03 | 2.78 ± 0.03 | [1,4] hydrogen shift |
| CS[C@@H]1[C]S[C@]2(Br)C[C@H]12 | +0.45 ± 0.03 | 2.83 ± 0.03 |  |

From CC1CC(Cl)=C=CN1

| product | reaction energy (eV) | barrier (eV) | kind |
|---|---|---|---|
| CC1CC#CC=N1.Cl | +1.38 ± 0.02 | 2.13 ± 0.02 | loss of hydrogen chloride |
| CC1CC#CC=[NH+]1.[Cl-] | +2.11 ± 0.02 | 2.17 ± 0.03 | dissociation |
| C=CC.N=CC#CCl | +1.09 ± 0.02 | 2.31 ± 0.02 | retro-[4+2] cycloaddition |
| C[C@@H]1NC=C2[C@H]1[C@H]2Cl | +0.51 ± 0.03 | 3.14 ± 0.02 |  |
| C=CCC(Cl)=C=CN | -0.19 ± 0.02 | 3.45 ± 0.02 |  |

From [SiH3]O/C=C1/[C@@]2(Br)CS[C@]1(Cl)O2

| product | reaction energy (eV) | barrier (eV) | kind |
|---|---|---|---|
| O=C1CSC(Cl)=C1C(Br)O[SiH3] | -1.98 ± 0.03 | 0.92 ± 0.03 |  |
| O=C1SCC(Br)=C1C(Cl)O[SiH3] | -2.18 ± 0.03 | 1.27 ± 0.03 |  |
| [SiH3]O[C@H]1SC[C@@]2(Br)OC(Cl)=C12 | -0.07 ± 0.03 | 1.62 ± 0.10 | [1,3] shift of a group |
| O=C(Cl)SCC(Br)=C=CO[SiH3] | -0.59 ± 0.03 | 2.23 ± 0.03 |  |
| [SiH3]OCC1=C(Cl)OC1(Br)C=S | +0.42 ± 0.03 | 2.74 ± 0.03 |  |

From CC#C[C@@H]1OCCO[C@H]1F

| product | reaction energy (eV) | barrier (eV) | kind |
|---|---|---|---|
| CC=C=CC(F)OCC=O | +0.17 ± 0.03 | 2.46 ± 0.03 |  |